Computed reactions, easiest found (electronic energies, gas phase; products apart; closed-shell steps only)

From C/C=C/C(C)[SiH2]NO

| product | barrier (kcal/mol) | reaction energy (kcal/mol) | kind |
|---|---|---|---|
| C/C=C/[C@H](C)[Si@@H](N)O | 45 ± 1 | -87 ± 1 |  |
| CC[C@H]1ON[SiH2][C@H]1C | 54 ± 1 | -7 ± 1 |  |
| C[C@H]1C[C@H](C)[SiH2]NO1 | 63 ± 1 | -12 ± 1 |  |
| C[C@H]1C[C@@H](C)N(O)[SiH2]1 | 66 ± 2 | -12 ± 1 |  |
| C[C@H]1C[C@H](C)N(O)[SiH2]1 | 66 ± 1 | -12 ± 1 |  |
| C/C=C/C(C)[SiH]=N.O | 69 ± 1 | -10 ± 1 | loss of water |

From C/C=C1\COCC1(C)C

| product | barrier (kcal/mol) | reaction energy (kcal/mol) | kind |
|---|---|---|---|
| C=C(CC)C(C)(C)C=O | 74 ± 2 | -1 ± 1 |  |
| C/C=C(\C=O)C(C)(C)C | 91 ± 2 | -2 ± 1 |  |